Calculated reactions (electronic energies, gas phase; relative to separate molecules; machine-learned potential)

CNC(=O)C(F)CCO

| product | barrier (kJ/mol) | kind |
|---|---|---|
| C/N=C(/O)C(F)CCO | 212 ± 3 | [1,3] hydrogen shift |
| CNC(=O)/C=C\CO.F | 255 ± 3 | loss of hydrogen fluoride |
| CNC(=O)/C=C/CO.F | 257 ± 3 | loss of hydrogen fluoride |
| C[NH2+]/C([O-])=C(\F)CCO | 364 ± 3 | [1,3] hydrogen shift |
| CN=C=O.OCCCF | 401 ± 3 |  |

* * *

CC(N)NC#N.N=NC(=O)F

| product | barrier (kJ/mol) | kind |
|---|---|---|
| CC(NC#N)NN/N=C(\O)F | 68 ± 3 | addition |
| C/C(N)=N\C#N.NNC(=O)F | 94 ± 3 |  |
| CC(N)N=C=[N-].[NH2+]=NC(=O)F | 105 ± 3 | hydrogen transfer between molecules |
| C[C@H](N)N=C=N[C@](O)(F)N=N | 128 ± 3 | addition |
| C[C@H](N)N=C=N[C@@](O)(F)N=N | 133 ± 3 | addition |
| CC(N)N(C#N)C(=O)F.N=N | 160 ± 3 |  |
| C[C@H](N)N(C#N)[C@@](O)(F)N=N | 168 ± 3 | addition |

* * *

C/C(N)=C1\CSN1C

| product | barrier (kJ/mol) | kind |
|---|---|---|
| C/N=C1\CSC1(C)N | 124 ± 9 | [1,3] shift of a group |